Computed barriers and reaction energies (gas phase, no zero-point energy)

reactant: O=C(F)C1=C[O:1][O:2]1
product: O=C(F)C(C=[O:1])=[O:2]
bonds: broken O1-O2
barrier: 14 ± 2 kcal/mol
reaction energy: -74 ± 1 kcal/mol

reactant: FC(C1=C[O:2][O:3]1)=[O:1]
product: FC1=C(C=[O:2])[O:3][O:1]1
bonds: broken O2-O3; formed O1-O3
barrier: 39 ± 2 kcal/mol
reaction energy: 21 ± 1 kcal/mol

reactant: O=[C:1](C1=C[O:3][O:4]1)[F:2]
product: O=[C:1]=C(C=[O:3])[O:4][F:2]
bonds: broken C1-F2, O3-O4; formed F2-O4
barrier: 53 ± 2 kcal/mol
reaction energy: 28 ± 1 kcal/mol